Easiest reactions found, calculated (electronic energies, gas phase; reactants and products apart; from a machine-learned potential, ±0.8 kcal/mol)

product, reaction energy, barrier (kcal/mol)

**C=CN1C(=C)OCOC1N**
C=C/N=C(\C)OCOC=N	-4.9	41.8
C=C(/N=C/C)OCOC=N	+1.8	41.8
C=CNC(=C)OCOC=N	+4.2	55.0
C=C1OCO[C@@H]2N[C@@H](C)N12	+7.7	82.9


**CC1(Cl)C=C1C=O**
CC1=C(C=O)C1Cl	-3.8	28.1  ([1,3] shift of a group)
C=C(Cl)C=C=CO	-7.9	37.7
CC1=CC1=C=O.Cl	+31.9	39.5  (loss of hydrogen chloride)


**CC(Br)CS.O=C1CCC1=S**
CC(Br)CSSC1=C(O)CC1	-19.8	13.0  (addition)
C[C@@H](Br)CS[C@@]1(S)CCC1=O	-24.2	19.5  (addition)
C[C@@H](Br)CS[C@]1(O)CCC1=S	-16.7	26.9  (addition)
CC(Br)CSC(=S)CCC=O	-32.0	43.9
C[C@@H](Br)[C@@H](S)SC1=C(O)CC1	-12.5	44.6  (addition)
CCC(=S)C(=O)SCC(C)Br	-36.0	47.6
CCC(=O)C(=S)SCC(C)Br	-35.1	49.1


**C#CC(=O)C(C)(C)C(C)(O)Br**
Br.C#CC(=O)C(C)(C)C(C)=O	+11.2	30.0  (loss of hydrogen bromide)
C=C(C)C(C)(O)Br.C=C=C=O	+30.5	55.9
C#CC(=O)C(C)(C)C(=C)Br.O	+20.5	81.7  (loss of water)